Addition, calculated (gas phase, electronic energies; relative to the pair in contact; closed-shell steps only; ±0.8 kcal/mol)

barrier, reaction energy in kcal/mol
- CC#CCS(=O)(=O)Cl.[C-]#N → C/C(C#N)=[C-]/CS(=O)(=O)Cl: 11.8, -13.3
- C#CCCS(=O)(=O)Cl.O=[N+]=O → O=[NH+]OC=C=CCS(=O)(=O)Cl: 37.6, -16.9
- COC(=O)CS(=O)(=O)Cl.[Cl-] → COC(O)(Cl)C=S(=O)([O-])Cl: 60.2, 27.6
- C=[O+]C.O=S(=O)(Cl)CO → C[OH+]CC(O)S(=O)(=O)Cl: 64.3, -13.9
- COc1ccc(CS(=O)(=O)Cl)cc1.[C-]#N → CO[C-]1C=CC(C#N)(CS(=O)(=O)Cl)C=C1: 42.2, 32.3
- C#CCS(=O)(=O)Cl.CC(=O)[O-] → [CH-]=C(CS(=O)(=O)Cl)OC(C)=O: 27.7, 26.6